Calculated reactions (gas phase, electronic energies; relative to separate molecules; closed-shell steps only; machine-learned potential, ±0.8 kcal/mol)

reactant: C1NPC1[OH:1].N/[C:2](S)=[C:3]1\CO1
product: N[C@H:2](S)[C@@:3]1([O:1][C@@H]2CNP2)CO1
bonds: broken O1-H4; formed O1-C3, H4-C2
reaction energy: -28 kcal/mol
barrier: 55 kcal/mol